Loss of methane, calculated barrier and reaction energy (gas phase, electronic energies; products apart, ions in contact; closed-shell steps only)

(barrier, reaction energy; kJ/mol)
CO/C(S)=C/C(C)[SiH3] | C.COC(=S)/C=C\[SiH3] | 256 ± 2 | +9 ± 2
COC(C)(O)/C=C/NN | C.COC(=O)/C=C/NN | 328 ± 3 | -43 ± 3
CC(=O)C(=O)CCO | C.O=C1CCOC1=O | 330 ± 1 | +11 ± 1
CC(C)(C)NC=[NH2+] | C.CC(C)=NC=[NH2+] | 342 ± 2 | +102 ± 2
CC/C=C(\C)C(C)NO | C.C=CC(=C)C(C)NO | 342 ± 9 | +79 ± 3
CCCC(C)NNC | C.CCC/C=N/NC | 361 ± 9 | +32 ± 2
CC(=O)CCC(=O)C(C)=O | C.CC(=O)C(=O)CC=C=O | 382 ± 2 | +124 ± 2
CNC(=S)NC(C)C | C.C/C=N/C(=S)NC | 396 ± 2 | +77 ± 2
CCCS/C=C(/C)O | C.CCCSC=C=O | 404 ± 2 | +86 ± 2
CCCC(C)(C)C(C)Cl | C.CC1(C)CCC1(C)Cl | 442 ± 9 | +77 ± 3